Partners for COCCF: lowest calculated barriers found (electronic energies, gas phase; reactants and products apart; closed-shell steps only)

| partner | products | barrier (kJ/mol) | reaction energy (kJ/mol) |
|---|---|---|---|
| hydrogen cyanide | COCCC#N.F | 303 ± 2 | -80 ± 2 |
| methanol | COC.OCCF | 302 ± 2 | -8 ± 2 |
| methylamine | CNCCOC.F | 270 ± 2 | -21 ± 2 |
| silane | CCOC.F[SiH3] | 270 ± 2 | -218 ± 2 |
| 1,3-butadiene | C/C=C\CC(F)COC | 247 ± 9 | -104 ± 3 |